Isomers, calculated energies in eV (electronic energies, gas phase; best shapes found; machine-learned potential, ±0.03 eV)

isomer,energy
C=C1NC[C@@H](C)[C@]1(Cl)C#CC,0.00
C=C(C)C(=C=C(C)Cl)C(=C)N,0.32
C=C(C)C(Cl)(C#CC)C(C)=N,0.42
C=C(C)C(Cl)(C#CC)C(=C)N,0.57